Calculated reactions, lowest barriers found (electronic energies, gas phase; reactants and products apart; closed-shell steps only)

**C#[N+][O-].CSCF**
→ CSC(F)/C=N\O: barrier 55 ± 2 kcal/mol; ΔE = -33 ± 1 kcal/mol  (addition)

* * *

**C#[N+][O-].C=CCF**
→ FCC1CC=NO1: barrier 11 ± 1 kcal/mol; ΔE = -47 ± 1 kcal/mol  ([3+2] cycloaddition)
→ FCC1C=NOC1: barrier 12 ± 1 kcal/mol; ΔE = -45 ± 1 kcal/mol  ([3+2] cycloaddition)
→ C=NOC(=C)CF: barrier 46 ± 1 kcal/mol; ΔE = -26 ± 1 kcal/mol  (addition)
→ C=CCF.[C-]#[N+]O: barrier 66 ± 1 kcal/mol; ΔE = 15 ± 1 kcal/mol  (hydrogen shift, carried by another molecule)

* * *

**C#[N+][O-].CF**
→ O/N=C\CF: barrier 52 ± 1 kcal/mol; ΔE = -34 ± 1 kcal/mol  (addition)
→ CF.[C-]#[N+]O: barrier 68 ± 1 kcal/mol; ΔE = 15 ± 1 kcal/mol  (hydrogen shift, carried by another molecule)
→ CC#[N+][O-].F: barrier 71 ± 1 kcal/mol; ΔE = -19 ± 1 kcal/mol
→ C/[N+]([O-])=C\F: barrier 76 ± 1 kcal/mol; ΔE = -17 ± 1 kcal/mol